Calculated relative energies of isomers, kJ/mol (gas phase, no zero-point energy; best shapes found; from a machine-learned potential, ±2 kJ/mol)

| isomer | energy |
|---|---|
| CC(C)NBC(=N)O | 0 |
| C[C@@H]1C[C@](N)(O)BN1 | 16 |
| C=CCC(N)(O)BN | 63 |
| C/C=N\BC(C)(N)O | 101 |